Loss of water, calculated barrier and reaction energy (gas phase, electronic energies; products apart; closed-shell steps only; machine-learned potential, ±0.6 kcal/mol)

(barrier, reaction energy; kcal/mol)
CC(O)OP(C)CC#N → C=COP(C)CC#N.O: 68.8, 21.5
OC(O)C1=NC1 → O.O=CC1=NC1: 46.7, 11.7
CN/N=C(\P)NC(O)P → CN/N=C(P)/N=C/P.O: 60.8, 16.1
CN1OC(C)(O)C1(C)C → C=C1ON(C)C1(C)C.O: 70.2, 21.1
CC(=O)B1CC(O)CCO1 → CC(=O)B1C=CCCO1.O: 58.5, 14.9
CC[C@@]1([C@H](N)O)CCNO1 → CCC1(C=N)CCNO1.O: 50.0, 15.5
CC(O)(C[SiH3])CCl → C/C(=C/[SiH3])CCl.O: 67.2, 16.4
C=C(/C(C)=C/C)C(C)O → C=CC(=C)/C(C)=C/C.O: 72.7, 12.8
C[C@@H]1C[C@@]1(O)[C@H](C)N(C)C → C[C@@H]1C=C1[C@H](C)N(C)C.O: 86.3, 39.7
CO[C@@](C)(O)[C@](C)(O)Br → C=C(Br)C(C)(O)OC.O: 79.2, 25.6